Lowest calculated barriers found (gas phase, electronic energies; products apart; closed-shell steps only; machine-learned potential)

Start: CCC(C)(COC)PC

| product | barrier (kJ/mol) | reaction energy (kJ/mol) | kind |
|---|---|---|---|
| CC/C(C)=C/OC.CP | 289 ± 3 | 92 ± 3 |  |
| C.CC/C(COC)=P/C | 370 ± 9 | 78 ± 3 | loss of methane |
| CCCC(C)(OC)PC | 439 ± 3 | -2 ± 3 |  |

---

Start: C=C[C@@](C)(N)[C@](O)(CC)NC

| product | barrier (kJ/mol) | reaction energy (kJ/mol) | kind |
|---|---|---|---|
| C=CC(C)(N)C(=O)CC.CN | 160 ± 3 | 36 ± 3 | loss of methylamine |
| C=CC(C)N.CCC(=O)NC | 274 ± 3 | -20 ± 3 |  |
| C=CC(C)(N)C(=O)NC.CC | 312 ± 3 | -38 ± 3 | loss of ethane |
| C=CC(C)(N)/C(O)=C/C.CN | 354 ± 3 | 69 ± 3 | loss of methylamine |
| CC[C@]1(O)NC[C@H](C)[C@@]1(C)N | 363 ± 3 | -101 ± 3 |  |